Loss of acetylene: 4 computed examples (gas phase, no zero-point energy; products apart; closed-shell steps only; machine-learned potential)

barrier, reaction energy in kcal/mol
C#CC(N)(CC)C(C)=C=C | C#C.C=C=C(C)C(=N)CC | 65.8 ± 0.8 | 15.2 ± 0.7
C=CC(Cl)(Br)N=C=O | C#C.O=C/N=C(/Cl)Br | 85.2 ± 0.6 | 53.3 ± 0.6
C=C[C@H](C)[C@H](F)C(C)C | C#C.CCC(F)C(C)C | 115.0 ± 2.1 | 38.5 ± 0.6
C#C[Si]1(S)OC(=C)CC1=S | C#C.C=C1CC(=S)[Si](=S)O1 | 52.3 ± 0.7 | 32.4 ± 0.7